Easiest reactions found, calculated (electronic energies, gas phase; products apart)

# O[C@@H]1[C@@H]2O[C@]12CBr
1. O=C(/C=C/O)CBr; activation energy 77 ± 2 kJ/mol   ΔE = -254 ± 2 kJ/mol
2. O=C/C(=C/O)CBr; activation energy 80 ± 2 kJ/mol   ΔE = -260 ± 2 kJ/mol
3. O=CC1(CBr)[CH-][OH+]1; activation energy 161 ± 2 kJ/mol   ΔE = 100 ± 2 kJ/mol

---

# C/C=N\C(=O)N=O
1. C=C/N=C(\O)N=O; activation energy 141 ± 2 kJ/mol   ΔE = 41 ± 2 kJ/mol  ([1,5] hydrogen shift)

---

# CSC=C=C(C)CF
1. C=[S+][CH-]/C=C(\C)CF; activation energy 178 ± 2 kJ/mol   ΔE = 68 ± 2 kJ/mol  ([1,4] hydrogen shift)
2. C#CC(C)CF.C=S; activation energy 199 ± 2 kJ/mol   ΔE = 125 ± 2 kJ/mol
3. C=C(C)C#CSC.F; activation energy 277 ± 3 kJ/mol   ΔE = 44 ± 2 kJ/mol  (loss of hydrogen fluoride)
4. C#C/C(C)=C/F.CS; activation energy 280 ± 9 kJ/mol   ΔE = 100 ± 2 kJ/mol  (loss of methanethiol)
5. CSC(F)C1=C(C)C1; activation energy 341 ± 2 kJ/mol   ΔE = 79 ± 2 kJ/mol